Computed reactions, easiest found (electronic energies, gas phase; reactants and products apart; closed-shell steps only)

reaction, barrier, reaction energy (kJ/mol)
COC(N)C(C)(C)C(C)C>>CC(C)C(C)(C)C=N.CO,238 ± 3,65 ± 3
COC(N)C(C)(C)C(C)C>>CC(C)C(C)C.COC=N,428 ± 3,43 ± 3
CO/C=N/OC.NC(CO)NS>>CO.CO/C=N/SNC(N)CO,219 ± 9,-127 ± 4
CO/C=N/OC.NC(CO)NS>>CON[C@@H](OC)N(S)[C@@H](N)CO,240 ± 4,-24 ± 4
CCCSCCO>>C=CSCCC.O,291 ± 2,53 ± 2
CCCSCCO>>CCCSCC=O.[H][H],392 ± 2,104 ± 2
CCCSCCO>>C=O.CCCSC,437 ± 2,86 ± 2
C=C=NCN1CC(C)C1=O>>C=NCC(C)C(=O)CC#N,140 ± 3,-63 ± 3
C=C=NCN1CC(C)C1=O>>C=NC(=C)OC1=NCC1C,175 ± 3,78 ± 3
C=C=NCN1CC(C)C1=O>>C=C=NCN=C=O.C=CC,249 ± 3,70 ± 3
C=C=NCN1CC(C)C1=O>>C=CN=C.CC1C=NC1=O,262 ± 3,125 ± 3
C=C=NCN1CC(C)C1=O>>C#CN=C.CC1CNC1=O,268 ± 3,156 ± 3
C=C=NCN1CC(C)C1=O>>C=C1NCN2CC(C)=C2O1,290 ± 3,96 ± 3
C=C=NCN1CC(C)C1=O>>C=C=NCN=C.CC=C=O,294 ± 3,177 ± 3
C=C=NCN1CC(C)C1=O>>C=C=NC/N=C/C(C)C=O,374 ± 3,62 ± 3
FC[C@@H]1CC[O+]1[BH2-][C@@H]1CC1=S>>CC[C@@H](CF)OB[C@@H]1CC1=S,225 ± 4,-226 ± 3
FC[C@@H]1CC[O+]1[BH2-][C@@H]1CC1=S>>C=CCF.C=[O+][BH2-]C1CC1=S,236 ± 3,77 ± 3
[BH3-]O[S+](C)C=C=C>>BO[S+](C)/C=C\[CH2-],57 ± 2,-140 ± 2
S=C1OC2CNCP2S1>>O=C=S.S=P1=CCNC1,144 ± 3,14 ± 3
S=C1OC2CNCP2S1>>S[C@@]12O[C@H]3CN1CP3S2,188 ± 3,86 ± 3
S=C1OC2CNCP2S1>>C=NCC1OC(=S)SP1,246 ± 3,72 ± 3
BO[SiH]1N=CCO/C1=C/C>>C[C@@H]1BO[Si@H]2N=CCO[C@H]12,152 ± 3,-9 ± 3
BO[SiH]1N=CCO/C1=C/C>>C/C=C\[SiH]1N=CCOBO1,225 ± 3,-199 ± 3
BO[SiH]1N=CCO/C1=C/C>>C/C=N\[SiH]1OBO/C1=C/C,269 ± 3,-221 ± 3
BO[SiH]1N=CCO/C1=C/C>>BO[Si@@H]1N2C=CO[C@]21CC,279 ± 3,106 ± 3